Loss of carbon dioxide: 6 computed examples (gas phase, no zero-point energy; products apart; closed-shell steps only; machine-learned potential, ±0.6 kcal/mol)

(barrier, reaction energy; kcal/mol)
C/C(NN)=C(/Br)OC(=O)O → CC(NN)C(=O)Br.O=C=O: 37, -24
O=C(O)CCC(=O)/C=C(\O)CO → CCC(=O)/C=C(\O)CO.O=C=O: 89, -4
O=C(O)C[C@@H]1[C@H]2C=C[C@H]21 → C[C@H]1[C@@H]2C=C[C@H]12.O=C=O: 77, -6
O=C(O)C/C(O)=C/C(=O)CBr → C/C(O)=C/C(=O)CBr.O=C=O: 87, -9
C/C(NN)=C(/Br)OC(=O)O → C/C(NN)=C(\O)Br.O=C=O: 42, -5
C=C=CC(CC)C(=O)O → C=C=CCCC.O=C=O: 75, -5